Loss of propene, calculated (gas phase, electronic energies; products apart, ions in contact; closed-shell steps only; from a machine-learned potential)

(reaction energy, barrier; kcal/mol)
C[SiH2]NC(C)C | C=CC.C[SiH2]N | 17.7 ± 0.4 | 75.9 ± 0.4
C=CCSCOOC(C)=O | C=CC.CC(=O)OOC=S | 14.2 ± 0.7 | 42.2 ± 0.7
C=NC(C)(CF)C(C)C | C/N=C(/C)CF.C=CC | 22.8 ± 0.6 | 57.1 ± 0.6
CCC(C)(C)C(C)C | C=CC.CCC(C)C | 22.8 ± 0.3 | 111.0 ± 0.4
C=CCC(C)(C)CC | C=CC.CC=C(C)C | 20.9 ± 0.3 | 59.2 ± 0.3
CCCC(=O)[O-] | C=CC.O=[C-]O | 58.5 ± 0.3 | 73.2 ± 0.2
CCCC(=O)C(C)CC | C=CC.CCC(C)C=O | 30.1 ± 0.4 | 81.7 ± 0.4
CCCN(CC)SC | C=CC.CCNSC | 19.2 ± 0.6 | 76.7 ± 0.6
C=CCC(C)(C)CC | C=C(C)CC.C=CC | 21.9 ± 0.3 | 60.0 ± 0.3
CC(C)C/C=C\N | C=CC.C=CCN | 31.2 ± 0.5 | 66.7 ± 0.5